Isomers, calculated energies in kJ/mol (gas phase, no zero-point energy; best shapes found; ±2 kJ/mol)

N=C1CCCC1=S  0
CC/C=C(/S)C#N  18
CCCC(=S)C#N  23
N#CC1(S)CCC1  45
CC1CC(=S)C1=N  85

N=C1NC/C1=C/N  0
C=C1C(=N)NC1N  10
N=C1NC/C1=C\N  12
NC1NC2=C1CN2  293

C1=CC[SiH2]OC1  0
C1[SiH2]O[C@H]2C[C@@H]12  43
C=CC([SiH3])C=O  158
O=CC/C=C\[SiH3]  165
O/C=C/C=C\[SiH3]  174
O[C@H]1C[C@H]1C=[SiH2]  311
[SiH2]=CC1CCO1  319

CC(=O)N/C=C/CC=O  0
CC(=O)/N=C/CCC=O  29
CC(=O)/N=C\CCC=O  37
C/C(O)=N\C=C\CC=O  51

O=C(F)CBr  0
O=C(Br)CF  38
O=CC(F)Br  84
O/C(Br)=C/F  128

N#CCC1(O)CC=NC1  0
C/C=N\CC(=O)CC#N  40
C=NCCC(=O)CC#N  46
C=CNCC(=O)CC#N  51
C/N=C\CC(=O)CC#N  55